Computed reactions, easiest found (gas phase, no zero-point energy; reactants and products apart; from a machine-learned potential)

**BSCC=S.C/C=N/NC**
* BSCCSN(C=C)NC, barrier 27.4 ± 0.7 kcal/mol, ΔE = -5.1 ± 0.7 kcal/mol  (addition)

**BCC(O)CC.NC(O)OCF**
* CCC(O)CBF.COC(N)O, barrier 24.0 ± 0.9 kcal/mol, ΔE = -47.5 ± 0.8 kcal/mol

**O=C/C=C/C(C=O)CCl**
* O=C[C@@H](CCl)[C@@H]1C=CO1, barrier 49.5 ± 0.6 kcal/mol, ΔE = +25.2 ± 0.7 kcal/mol  (ring closure (ring of 4))
* C=C(C=O)/C=C/C=O.Cl, barrier 60.0 ± 0.6 kcal/mol, ΔE = +12.1 ± 0.6 kcal/mol  (loss of hydrogen chloride)
* O=CO/C=C\C=C\CCl, barrier 61.9 ± 0.6 kcal/mol, ΔE = -3.5 ± 0.6 kcal/mol  ([1,5] shift of a group)
* O=CC1C=C(CCl)CO1, barrier 67.3 ± 2.1 kcal/mol, ΔE = +2.6 ± 0.6 kcal/mol
* O=CC(C=C=CO)CCl, barrier 72.0 ± 0.7 kcal/mol, ΔE = +24.6 ± 0.6 kcal/mol  ([1,3] hydrogen shift)
* O=C1[C@@H](/C=C\O)[C@@H]1CCl, barrier 77.2 ± 0.9 kcal/mol, ΔE = +24.5 ± 0.6 kcal/mol

**CC(=O)CCOCOCO**
* C=O.CC(=O)CCOCO, barrier 48.9 ± 0.4 kcal/mol, ΔE = +14.3 ± 0.4 kcal/mol  (loss of formaldehyde)
* C=CC(C)=O.OCOCO, barrier 67.3 ± 0.4 kcal/mol, ΔE = +14.3 ± 0.4 kcal/mol
* C=C(O)CCOCOCO, barrier 70.1 ± 0.4 kcal/mol, ΔE = +12.2 ± 0.4 kcal/mol  ([1,3] hydrogen shift)
* CC(=O)CC=O.COCO, barrier 79.5 ± 0.4 kcal/mol, ΔE = +10.8 ± 0.4 kcal/mol
* CC(=O)CCOC=O.CO, barrier 93.3 ± 0.4 kcal/mol, ΔE = -4.8 ± 0.4 kcal/mol  (loss of methanol)

**CCC1N=C1P**
* [C-]#[N+]C(P)CC, barrier 38.4 ± 0.4 kcal/mol, ΔE = -14.6 ± 0.4 kcal/mol
* CC[C@@H]1[C@H]2PN12, barrier 49.4 ± 2.0 kcal/mol, ΔE = -1.2 ± 0.4 kcal/mol
* CCC(P)C#N, barrier 56.5 ± 2.0 kcal/mol, ΔE = -37.6 ± 0.4 kcal/mol
* CCC1PC1=N, barrier 58.1 ± 2.0 kcal/mol, ΔE = -12.9 ± 0.4 kcal/mol
* CCCN=C=P, barrier 60.7 ± 0.4 kcal/mol, ΔE = -19.4 ± 0.4 kcal/mol

**N/C=C(\S)C(S)ON**
* N/C=C(\S)C=S.NO, barrier 38.1 ± 0.6 kcal/mol, ΔE = +6.3 ± 0.6 kcal/mol
* N=C[C@@H](S)[C@@H](S)ON, barrier 38.5 ± 0.6 kcal/mol, ΔE = +5.4 ± 0.6 kcal/mol
* N=O.NC/C(S)=C/S, barrier 50.6 ± 0.6 kcal/mol, ΔE = +32.1 ± 0.6 kcal/mol